Calculated reactions (gas phase, electronic energies; closed-shell steps only; from a machine-learned potential)

From CC=C=N/N=C(/C)F
→ C=C/C=N\N=C(\C)F: activation energy 308 ± 2 kJ/mol

From COCC1OCC1=C(N)N
→ C=C(C(N)=[NH2+])C([O-])COC: activation energy 178 ± 3 kJ/mol
→ COC/C=C(\C[O-])C(N)=[NH2+]: activation energy 195 ± 3 kJ/mol
→ COC/C=C(/CO)C(=N)N: activation energy 218 ± 9 kJ/mol

From FC(CS)CCCl
→ F.S/C=C\CCCl: activation energy 252 ± 2 kJ/mol
→ C=CC(F)CS.Cl: activation energy 258 ± 2 kJ/mol
→ F.SC/C=C/CCl: activation energy 259 ± 2 kJ/mol
→ F.S/C=C/CCCl: activation energy 262 ± 2 kJ/mol
→ FCC(S)CCCl: activation energy 271 ± 2 kJ/mol
→ C=C(F)CCCl.S: activation energy 337 ± 9 kJ/mol
→ C=CCS.FCCl: activation energy 469 ± 2 kJ/mol